Lowest calculated barriers found (gas phase, electronic energies; products apart; closed-shell steps only; from a machine-learned potential)

reaction, barrier, reaction energy (kcal/mol)
C=C(CCSC)ON>>C=CC(=C)ON.CS  75 ± 1  +21 ± 1
C=C(CCSC)ON>>CSCCC1(C)NO1  76 ± 1  -1 ± 1
C=C(CCSC)ON>>C=C(CC)ON.C=S  78 ± 2  +25 ± 1
N#CN1[C@@H](N)CC[C@H]1N=O>>N=C=NC(CCC=N)N=O  36 ± 1  +18 ± 1
N#CN1[C@@H](N)CC[C@H]1N=O>>N#CNC(CCC=N)N=O  47 ± 1  +11 ± 1
N#CN1[C@@H](N)CC[C@H]1N=O>>N[C@H]1CC[C@@H](N=O)N=C=N1  48 ± 1  +22 ± 1
N#CN1[C@@H](N)CC[C@H]1N=O>>N#CN1C2CCC1[NH+]([O-])N2  50 ± 2  +25 ± 1
N#CN1[C@@H](N)CC[C@H]1N=O>>N#CN1/C(=N/O)CCC1N  61 ± 1  -21 ± 1